Reactions found by calculation (gas phase, no zero-point energy; relative to separate molecules; ±0.8 kcal/mol)

OB(O)C[C:1]#[N:2].c1n[cH:3]c[nH:4]1>>OB(O)C[C:1](=[NH:2])[CH:3]1C=[N:4]C=N1
broken N4-H5; formed C1-C3, N2-H5
barrier 36.0 kcal/mol; ΔE = 9.2 kcal/mol

OB(O)C[C:1]#[N:2].c1n[cH:4][nH][cH:3]1>>OB(O)C[C:1]1=[N:2][C@@H:3]2C=N[C@H:4]1N2
formed C1-C4, N2-C3
barrier 39.5 kcal/mol; ΔE = 21.9 kcal/mol

OB(O)[CH2:1]C#[N:2].c1n[cH:4][cH:3][nH]1>>OB(O)[CH:1]=C=[N:2][CH:3]1NC=N[CH2:4]1
broken C1-H5; formed N2-C3, H5-C4
barrier 50.1 kcal/mol; ΔE = 21.0 kcal/mol

N#C[CH2:1]B(O)O.c1n[cH:3][nH][cH:2]1>>N#C[C@H:1](B(O)O)[C@@H:2]1C=N[CH2:3]N1
broken C1-H4; formed C1-C2, H4-C3
barrier 55.3 kcal/mol; ΔE = 8.2 kcal/mol

OB(O)C[C:1]#[N:2].c1c[nH:3]cn1>>OB(O)C[C:1](=[NH:2])[n:3]1ccnc1
broken N3-H4; formed C1-N3, N2-H4
barrier 58.9 kcal/mol; ΔE = -2.3 kcal/mol


N#CC[C:1]#[N:2].c1n[cH:4][nH][cH:3]1>>N#CC[C:1]1=[N:2][C@@H:3]2C=N[C@H:4]1N2
formed C1-C4, N2-C3
barrier 35.1 kcal/mol; ΔE = 17.6 kcal/mol

N#CC[C:1]#[N:2].c1n[cH:3]c[nH:4]1>>N#CC[C:1](=[NH:2])[CH:3]1C=[N:4]C=N1
broken N4-H5; formed C1-C3, N2-H5
barrier 45.7 kcal/mol; ΔE = 4.3 kcal/mol


C[C:1]#[N:2].c1n[cH:4][nH][cH:3]1>>C[C:1]1=[N:2][C@@H:3]2C=N[C@H:4]1N2
formed C1-C4, N2-C3
barrier 40.4 kcal/mol; ΔE = 23.9 kcal/mol

C[C:1]#[N:2].c1n[cH:3]c[nH:4]1>>C[C:1](=[NH:2])[CH:3]1C=[N:4]C=N1
broken N4-H5; formed C1-C3, N2-H5
barrier 46.0 kcal/mol; ΔE = 11.2 kcal/mol

C([CH3:1])#[N:2].c1n[cH:4][cH:3][nH]1>>C(=[CH2:1])=[N:2][CH:3]1NC=N[CH2:4]1
broken C1-H5; formed N2-C3, H5-C4
barrier 54.2 kcal/mol; ΔE = 26.9 kcal/mol

C[C:1]#[N:2].c1c[nH:4][cH:3]n1>>C[C:1](=[NH:2])[CH:3]1N=CC=[N:4]1
broken N4-H5; formed C1-C3, N2-H5
barrier 55.7 kcal/mol; ΔE = 11.1 kcal/mol

C([CH3:1])#[N:2].c1n[cH:4][cH:3][nH]1>>C(=[CH2:1])=[N:2][CH:4]1N=CN[CH2:3]1
broken C1-H5; formed N2-C4, H5-C3
barrier 57.2 kcal/mol; ΔE = 30.2 kcal/mol

C[C:1]#[N:2].c1c[nH:3]cn1>>C[C:1](=[NH:2])[n:3]1ccnc1
broken N3-H4; formed C1-N3, N2-H4
barrier 59.1 kcal/mol; ΔE = -7.2 kcal/mol


N#CC[c:1]1cc[cH:2]cc1.c1n[cH:4][cH:3][nH]1>>N#CC[C@:1]12C=C[C@H:2](C=C1)[C@H:3]1NC=N[C@@H:4]21
formed C1-C4, C2-C3
barrier 42.9 kcal/mol; ΔE = 16.6 kcal/mol

N#CCc1c[cH:2]cc[cH:1]1.c1n[cH:4][cH:3][nH]1>>N#CCC1=C[C@H:2]2C=C[C@@H:1]1[C@@H:4]1N=CN[C@H:3]21
formed C1-C4, C2-C3
barrier 43.4 kcal/mol; ΔE = 17.0 kcal/mol

c1ccc(C[C:1]#[N:2])cc1.c1n[cH:3]c[nH:4]1>>C1=N[CH:3]([C:1](Cc2ccccc2)=[NH:2])C=[N:4]1
broken N4-H5; formed C1-C3, N2-H5
barrier 46.0 kcal/mol; ΔE = 8.4 kcal/mol


CC(C)C[C:1]#[N:2].CC(C=[CH2:4])=[CH2:3]>>CC1=C[CH2:4][N:2]=[C:1](CC(C)C)[CH2:3]1
formed C1-C3, N2-C4
barrier 32.2 kcal/mol; ΔE = -21.0 kcal/mol

C=C(C)[CH:3]=[CH2:4].CC(C)[CH2:1]C#[N:2]>>C=C(C)[CH:3]([N:2]=C=[CH:1]C(C)C)[CH3:4]
broken C1-H5; formed N2-C3, H5-C4
barrier 45.7 kcal/mol; ΔE = 10.3 kcal/mol


C=C[C:4](C)=[CH2:3].OB(O)[CH2:1]C#[N:2]>>C=C[C:4](C)([N:2]=C=[CH:1]B(O)O)[CH3:3]
broken C1-H5; formed N2-C4, H5-C3
barrier 42.9 kcal/mol; ΔE = 3.4 kcal/mol